Lowest calculated barriers found (gas phase, no zero-point energy; products apart; machine-learned potential, ±2 kJ/mol)

Reactant: CSN(C)/C(Br)=N/O
Product: Br.CSN(C)C#[N+][O-]
Reaction energy: 157 kJ/mol
Barrier: 131 kJ/mol

Reactant: CSN(C)/C(Br)=N/O
Product: C/N=C(/Br)NO.C=S
Reaction energy: 109 kJ/mol
Barrier: 193 kJ/mol

Reactant: CSN(C)/C(Br)=N/O
Product: C=S.CN/C(Br)=N/O
Reaction energy: 62 kJ/mol
Barrier: 246 kJ/mol

Reactant: CSN(C)/C(Br)=N/O
Product: CSN(C)C#N.OBr
Reaction energy: 54 kJ/mol
Barrier: 281 kJ/mol

Reactant: CSN(C)/C(Br)=N/O
Product: CS/N=C(\Br)N(C)O
Reaction energy: -2 kJ/mol
Barrier: 290 kJ/mol